Calculated reactions (gas phase, electronic energies; relative to separate molecules; closed-shell steps only; machine-learned potential, ±3 kJ/mol)

CC[NH:1]C(OC)[SiH3:2] → CC[NH2+:1]C(OC)[SiH2-:2] ([1,3] hydrogen shift): broken Si2–H3; formed N1–H3; activation energy 233 kJ/mol

CCN[CH:1]([SiH3:2])[O:3]C → CCN[CH:1]=[SiH2:2].C[OH:3] (loss of methanol): broken C1–O3, Si2–H4; formed O3–H4; activation energy 236 kJ/mol


F/[C:3](Br)=C\[SH:4].OC/[CH:1]=[CH:2]/CO → OC[C@H:1]([CH2:2]CO)[C@@:3](F)(Br)C=[S:4] (addition): broken S4–H5; formed C1–C3, C2–H5; activation energy 94 kJ/mol

F/[C:3](Br)=C\[SH:4].OC/[CH:1]=[CH:2]/CO → OC[CH2:1][C@H:2](CO)[C@@:3](F)(Br)C=[S:4] (addition): broken S4–H5; formed C1–H5, C2–C3; activation energy 110 kJ/mol

F/[C:3](Br)=[CH:4]\S.OC/C=C/[CH2:1][OH:2] → OC/C=C/[CH2:1][C@:3](F)(Br)[C@@H:4](S)[OH:2] (two become one): broken C1–O2; formed C1–C3, O2–C4; activation energy 320 kJ/mol


CPC(O)[CH:1]=[NH:2].C[C:5](C)=C([BH2:3])[OH:4] → CP[C@@H](O)[C@H:1]([NH2:2])[C:5](C)(C)C1=[O+:4][BH2-:3]1 (two become one): broken O4–H6; formed C1–C5, N2–H6, B3–O4; activation energy 94 kJ/mol


C=C(N)/[C:1](CNBr)=N/[CH2:2][CH2:3][CH3:4] → C=C(N)[CH:1](CNBr)N=[CH2:2].[CH2:3]=[CH2:4] (loss of ethylene): broken C2–C3, C4–H5; formed C1–H5; activation energy 266 kJ/mol


C=C/C([SH:1])=[CH:2]\S.N#C[C:3]#[C:4]Cl → C=CC(=[S:1])[CH:2](S)/[C:3](C#N)=[CH:4]/Cl (addition): broken S1–H5; formed C2–C3, H5–C4; activation energy 92 kJ/mol

C=C/[C:1](S)=C\[SH:2].N#C[C:3]#[C:4]Cl → C=C[C:1](S)(C=[S:2])/[C:3](C#N)=[CH:4]/Cl (addition): broken S2–H5; formed C1–C3, H5–C4; activation energy 92 kJ/mol

N#C[C:3]#[C:4]Cl.S/C(C=[CH2:1])=[CH:2]/S → N#C[C:3]1=[C:4](Cl)[CH:2](S)C(S)=C[CH2:1]1 ([4+2] cycloaddition): formed C1–C3, C2–C4; activation energy 105 kJ/mol

N#C[C:3]#[C:4]Cl.S/C(C=[CH2:1])=[CH:2]/S → N#C[C:3]1=[C:4](Cl)[CH2:1]C=C(S)[CH:2]1S ([4+2] cycloaddition): formed C1–C4, C2–C3; activation energy 106 kJ/mol

ClC#C[C:4]#[N:3].S/C(C=[CH2:1])=[CH:2]/S → SC1=C[CH2:1][N:3]=[C:4](C#CCl)[CH:2]1S ([4+2] cycloaddition): formed C1–N3, C2–C4; activation energy 139 kJ/mol


CC[C@@H]1N=C[C@:1]([NH2:2])([OH:3])CO1 → CCC1N=C[C:1](=[O:3])CO1.[NH3:2] (loss of ammonia): broken C1–N2, O3–H4; formed N2–H4; activation energy 176 kJ/mol

CC[C@@H]1N=C[C@:1]([NH2:2])([OH:3])CO1 → CCC1N=C[C:1](=[NH:2])CO1.[OH2:3] (loss of water): broken C1–O3, N2–H4; formed O3–H4; activation energy 240 kJ/mol

CC[C@@H]1N=C[C@@:1](O)([NH2:2])[CH2:3]O1 → CCC(/N=C\[C:1](O)=[NH:2])O[CH3:3] (rearrangement): broken C1–C3, N2–H4; formed C3–H4; activation energy 435 kJ/mol


CS/[C:3](N)=[CH:4]\S.OC(P)C(=[CH2:1])[SH:2] → CS[C@H:3](N)[C@H:4](S)[CH2:1]C([C@@H](O)P)=[S:2] (addition): broken S2–H5; formed C1–C4, H5–C3; activation energy 94 kJ/mol

CS/[C:3](N)=C\[SH:4].OC(P)[C:2](S)=[CH2:1] → CS[C@:3](N)(C=[S:4])[CH2:1][C@@H:2](S)[C@@H](O)P (addition): broken S4–H5; formed C1–C3, C2–H5; activation energy 99 kJ/mol

CS/[C:3](N)=C\[SH:4].OC(P)[C:2](S)=[CH2:1] → CS[C@:3](N)(C=[S:4])[CH2:1][C@H:2](S)[C@@H](O)P (addition): broken S4–H5; formed C1–C3, C2–H5; activation energy 106 kJ/mol

CS/[C:3](N)=C\[SH:4].OC(P)[C:2](S)=[CH2:1] → CS[C@@:3](N)(C=[S:4])[CH2:1][C@H:2](S)[C@@H](O)P (addition): broken S4–H5; formed C1–C3, C2–H5; activation energy 116 kJ/mol

CS/C([NH2:3])=[CH:4]\S.OC(P)[C:2](S)=[CH2:1] → CSC(=[NH:3])[C@@H:4](S)[C@@:2](S)([C@@H](O)P)[CH3:1] (addition): broken N3–H5; formed C1–H5, C2–C4; activation energy 131 kJ/mol

CS/C(=C\S)[NH2:3].OC(P)[C:2](S)=[CH2:1] → CS/C(=C\S)[NH:3][C@:2](S)([C@@H](O)P)[CH3:1] (addition): broken N3–H4; formed C1–H4, C2–N3; activation energy 177 kJ/mol


C=C(Cl)OC[OH:3].F[C@@H]1[C@H:1](F)[C:2]1=S → C=C(Cl)OC[O:3][C:2](=S)C(F)[CH2:1]F (two become one): broken C1–C2, O3–H4; formed C1–H4, C2–O3; activation energy 173 kJ/mol